Calculated reaction path (gas phase, electronic energies; machine-learned potential, ±0.6 kcal/mol)

COC(O)(F)C(=O)Cl → COC(=O)F.Cl.[C-]#[O+]

Start (Å)
C -0.53 0.55 -1.40
O 0.54 -0.18 -0.80
C 0.61 -0.08 0.56
O 1.67 -0.81 1.00
F 0.74 1.23 0.92
C -0.67 -0.60 1.26
O -1.39 0.06 1.93
Cl -0.99 -2.29 0.89
H -0.49 1.60 -1.12
H -0.40 0.45 -2.47
H -1.50 0.13 -1.11
H 2.35 -0.76 0.33

Saddle point (Å), 30 kcal/mol above the start
C -0.40 1.04 -1.33
O 0.58 0.10 -0.88
C 0.83 0.05 0.41
O 1.67 -0.79 0.85
F 0.78 1.22 1.03
C -0.88 -0.71 1.12
O -1.92 -0.65 1.57
Cl -0.02 -2.93 0.82
H -0.11 2.05 -1.07
H -0.43 0.92 -2.41
H -1.37 0.80 -0.91
H 1.21 -1.77 0.78

Product (Å), -6 kcal/mol from the start
C -0.11 1.27 -1.37
O 0.59 0.15 -0.78
C 1.03 0.25 0.44
O 1.55 -0.62 1.06
F 0.86 1.47 0.96
C -1.84 -0.59 1.34
O -2.58 -1.24 1.89
Cl 0.30 -3.51 0.38
H 0.56 2.13 -1.44
H -0.40 0.93 -2.35
H -0.98 1.52 -0.77
H 0.96 -2.43 0.62

Changing bonds at start, saddle and product (Å; atoms numbered as listed): C3-C6 1.55, 2.00, 3.13; O4-H12 0.96, 1.09, 1.95; C6-Cl8 1.76, 2.40, 3.74; Cl8-H12 3.72, 1.69, 1.29


C=C=NC(C)(C=C)CF → C/C(=C\CCC#N)CF ([3,3] sigmatropic shift)

Start (Å)
C 1.70 0.12 -2.61
C 0.80 -0.41 -1.80
N -0.03 -0.96 -1.11
C -0.43 -0.41 0.21
C 0.55 -0.93 1.25
C -0.54 1.08 0.15
C 0.10 1.95 0.94
C -1.81 -1.02 0.44
F -2.29 -0.66 1.68
H 1.39 0.82 -3.37
H 2.74 -0.15 -2.51
H 1.54 -0.50 1.08
H 0.62 -2.01 1.18
H 0.21 -0.66 2.25
H -1.20 1.46 -0.62
H -0.04 3.01 0.81
H 0.76 1.63 1.72
H -1.75 -2.11 0.40
H -2.52 -0.67 -0.32

Saddle point (Å), 20 kcal/mol above the start
C 1.61 0.64 -1.87
C 0.86 -0.47 -1.66
N 0.05 -1.22 -1.22
C -0.61 -0.39 0.43
C 0.36 -1.00 1.40
C -0.56 0.98 0.11
C 0.62 1.68 0.04
C -1.96 -1.05 0.41
F -2.60 -0.82 1.62
H 1.30 1.32 -2.65
H 2.65 0.63 -1.60
H 1.37 -0.61 1.28
H 0.40 -2.08 1.26
H 0.03 -0.79 2.42
H -1.43 1.40 -0.38
H 0.63 2.70 -0.32
H 1.49 1.37 0.59
H -1.86 -2.12 0.28
H -2.58 -0.63 -0.38

Product (Å), -32 kcal/mol from the start
C 1.41 0.68 -1.82
C 1.43 -0.79 -1.83
N 1.43 -1.94 -1.79
C -0.79 -0.15 0.72
C 0.13 -1.04 1.50
C -0.41 0.84 -0.10
C 1.00 1.22 -0.45
C -2.24 -0.45 0.86
F -2.63 -0.31 2.19
H 0.72 1.01 -2.59
H 2.40 1.03 -2.10
H 1.17 -0.74 1.45
H 0.06 -2.06 1.12
H -0.18 -1.06 2.55
H -1.19 1.40 -0.61
H 1.08 2.31 -0.49
H 1.70 0.87 0.30
H -2.46 -1.48 0.58
H -2.85 0.22 0.26

Bond lengths, start to saddle to product (Å; atoms in order): N3-C4 1.49, 1.96, 3.80; C1-C7 4.30, 2.39, 1.54